Reactions found by calculation (electronic energies, gas phase; products apart; machine-learned potential, ±2 kcal/mol)

reactant: C[C@@H:1](Br)[CH2:2][C@H:3](C)N=[S:4]
product: C/[CH:3]=N/[SH:4].C[C:1](Br)=[CH2:2]
bonds: broken C1-H5, C2-C3; formed S4-H5
barrier: 41.3 kcal/mol
reaction energy: 9.2 kcal/mol

reactant: C[C@H](N=S)[CH2:3][C@@H:1](C)[Br:2]
product: CC(N=S)/[CH:3]=[CH:1]\C.[BrH:2]
bonds: broken C1-Br2, C3-H4; formed Br2-H4
barrier: 53.9 kcal/mol
reaction energy: 23.2 kcal/mol

reactant: C[C@@H](Br)C[C@H:1](C)N=[S:2]
product: CC(Br)C/[C:1](C)=N/[SH:2]
bonds: broken C1-H3; formed S2-H3
barrier: 55.1 kcal/mol
reaction energy: -19.5 kcal/mol

reactant: C[C@@H](C[C@@H:2]([CH3:1])[Br:3])N=S
product: CC(C[CH:2]=[CH2:1])N=S.[BrH:3]
bonds: broken C1-H4, C2-Br3; formed Br3-H4
barrier: 55.3 kcal/mol
reaction energy: 23.5 kcal/mol